Computed reactions and their energies (electronic energies, gas phase; products apart; closed-shell steps only; ±2 kJ/mol)

Start: NC1(F)NC=C1O

| product | reaction energy (kJ/mol) |
|---|---|
| N=C/C(O)=C(/N)F | -94 |
| F.NC1=NC=C1O | 134 |
| N=C(F)N/C=C/O | -93 |
| [CH]NC(N)(F)C=O | 81 |


Start: O=C(CB(O)O)OC(=O)CC1CC1

| product | reaction energy (kJ/mol) |
|---|---|
| C/C=C/CC(=O)OC(=O)CB(O)O | -16 |
| C=CCCC(=O)OC(=O)CB(O)O | -7 |
| CC/C=C/C(=O)OC(=O)CB(O)O | -28 |